Retro-[4+2] cycloaddition: 12 computed examples (gas phase, electronic energies; products apart; closed-shell steps only; from a machine-learned potential)

reaction energy, barrier in kcal/mol
CC1=C=NCOC1Br → C/C(C#N)=C/Br.C=O: -27.0 ± 0.6, 13.7 ± 0.6
C=C1CCC2=C(F)C1CCS2 → C=C.C=C1C=C(F)C(=S)CC1: -6.0 ± 0.8, 23.4 ± 0.8
CC1=C=NCOC1Br → C=NC#CC.O=CBr: 2.3 ± 0.6, 26.8 ± 0.6
O=C(F)OC1=C=CCCO1 → C#CC(=O)OC(=O)F.C=C: 0.9 ± 0.7, 29.7 ± 0.7
C1=C[C@@H]2CC[C@H]1O2 → C=C.c1ccoc1: 14.0 ± 0.3, 37.5 ± 0.3
C=NC1=C=C(C(C)O)CCO1 → C=NC#CC(=C)C(C)O.C=O: 15.6 ± 0.8, 39.0 ± 0.8
PCN1C=NCOC1 → C=N/C=N/CP.C=O: 33.0 ± 0.6, 40.7 ± 0.6
O=C(F)OC1=C=CCCO1 → C=CC#COC(=O)F.C=O: 22.1 ± 0.7, 45.4 ± 0.7
NOC(=O)C1=CCCCS1 → C=C.C=CC(=S)C(=O)ON: 48.5 ± 0.7, 56.2 ± 0.7
CC1=C(CN)CCOC1C → C=C(CN)/C(C)=C\C.C=O: 35.2 ± 0.7, 60.6 ± 0.7
CC1=NN(C)C(N)CC1 → C=C(C)/N=N/C.C=CN: 41.2 ± 0.6, 63.4 ± 0.7
CCC1CC=NC(=C=O)C1 → C=CCC.C=CN=C=C=O: 68.8 ± 0.7, 78.8 ± 0.7